Substitution at carbon, calculated (gas phase, electronic energies; relative to separate molecules; products apart, ions in contact; closed-shell steps only)

(barrier, reaction energy; kcal/mol)
- C/N=C\Br.c1cc[nH]c1 → C/N=C/C1C=CC=[NH+]1.[Br-]: 27.3 ± 0.7, 2.5 ± 0.7
- C/N=C/OC(F)(F)F.CN(C)C → C/N=C/[O-].C[N+](C)(C)C(F)(F)F: 77.0 ± 0.8, 31.4 ± 0.8
- C/N=C/C(=O)OC.C=[N+](C)[O-] → C=[N+]=O.CO/C([O-])=C\N(C)C: 71.0 ± 2.1, 28.6 ± 2.2
- C/N=C\Br.CNC → C/N=C\[NH+](C)C.[Br-]: 12.7 ± 0.5, -12.8 ± 0.5
- C=NCCC.C=[N+]=[N-] → C=[N+]([CH2-])CCC.N#N: 37.6 ± 2.1, -35.7 ± 0.6